Calculated reactions (electronic energies, gas phase; relative to separate molecules; closed-shell steps only; from a machine-learned potential)

{"reactant": "C=COC.COc1ccc(CCl)cc1", "reactions_kj_mol": [{"product": "CO[C@H]1C[C@@]2(OC)C=C[C@]1(CCl)C=C2", "barrier": 167, "error": 4, "type": "[4+2] cycloaddition"}, {"product": "C=C(OC)[C@@]1(CCl)C=C[C@H](OC)C=C1", "barrier": 281, "error": 4, "type": "addition"}]}

{"reactant": "CCl.F", "reactions_kj_mol": [{"product": "CF.Cl", "barrier": 268, "error": 1}, {"product": "FCCl.[H][H]", "barrier": 478, "error": 1}]}

{"reactant": "CB1C2=C[C@]2(C)P(N)C[C@H]1C", "reactions_kj_mol": [{"product": "C#C[C@@]1(C)B(C)[C@H](C)CP1N", "barrier": 255, "error": 9}, {"product": "CB1C=C=C(C)P(N)CC1C", "barrier": 260, "error": 9}, {"product": "CB(C1=C[C@H]1C)[C@H](C)CP=N", "barrier": 342, "error": 3}, {"product": "CB(C1=CC1(C)P=N)C(C)C", "barrier": 374, "error": 3}]}

{"reactant": "CN/C(NO)=C(/C)C=O", "reactions_kj_mol": [{"product": "C/N=C(NO)/C(C)=C\\O", "barrier": 20, "error": 3, "type": "[1,5] hydrogen shift"}, {"product": "CO/C=C(/C)C(=N)NO", "barrier": 297, "error": 3, "type": "[1,5] shift of a group"}]}